Loss of methanol: 6 computed examples (electronic energies, gas phase; closed-shell steps only; ±0.6 kcal/mol)

(barrier; kcal/mol)
CO[C@]1([C@@H](C)F)CO1>>C/C(F)=C1/CO1.CO  86.7
COC(C)B(C)CS>>C=CB(C)CS.CO  65.5
CC#CC(CC)(NN)OC>>CC#C/C(CC)=N/N.CO  55.9
COC(Cl)NCC(C)C>>CC(C)C/N=C\Cl.CO  65.4
COC1CCCNO1>>C1=CONCC1.CO  71.6
CC[C@H](C)[C@](O)(OC)ON>>CCC(C)C(=O)ON.CO  42.5